Calculated barriers (gas phase, electronic energies; relative to separate molecules; closed-shell steps only)

Start: CCCC(=N)B(C)C
  CCCC#[N+][BH-](C)C   activation energy 42 ± 1 kcal/mol
  CCC(C=N)B(C)C   activation energy 74 ± 1 kcal/mol
  CB(C)C#N.CCC   activation energy 96 ± 1 kcal/mol

* * *

Start: CC1(O)NB1CF
  CC(=O)B(N)CF   activation energy 16 ± 1 kcal/mol
  CC(=N)B(O)CF   activation energy 26 ± 1 kcal/mol
  CC(=O)NBCF   activation energy 50 ± 2 kcal/mol
  CB(CF)C(=N)O   activation energy 52 ± 1 kcal/mol
  CC1=NB1CF.O   activation energy 54 ± 1 kcal/mol

* * *

Start: C/N=C(\C)CC(C)C
  C=C(C)NC.C=CC   activation energy 58 ± 1 kcal/mol
  CN/C(C)=C/C(C)C   activation energy 64 ± 1 kcal/mol
  C.C=CC/C(C)=N/C   activation energy 95 ± 2 kcal/mol
  C=C=NC.CC(C)C   activation energy 101 ± 1 kcal/mol

* * *

Start: C=C(N)OCC.CC(C)([SiH3])P
  CCOC(N)C[SiH2]C(C)(C)P   activation energy 39 ± 1 kcal/mol

* * *

Start: CC#C/C=C\C(C)=C\C
  CC1=C=C[C@@H]2[C@@H](C)[C@]12C   activation energy 62 ± 2 kcal/mol

* * *

Start: SN1CC1CCl
  C/C(CCl)=N/S   activation energy 54 ± 2 kcal/mol
  S[NH+]1C[C-]1CCl   activation energy 69 ± 1 kcal/mol
  C=C1CN1S.Cl   activation energy 74 ± 1 kcal/mol